Calculated reaction energies (electronic energies, gas phase; reactants and products apart; closed-shell steps only; machine-learned potential)

CC/N=[C:1]1\[CH2:2][O:3][NH:4]1>>CCN=[C:1]=[NH:4].[CH2:2]=[O:3]
broken C1–C2, O3–N4
reaction energy -30 ± 1 kcal/mol

Cl[C@@H]1C(=[NH:4])[CH2:3][C@@H:2]1[CH3:1]>>ClC(C(=[CH2:3])[NH2:4])[CH:2]=[CH2:1]
broken C1–H5, C2–C3; formed N4–H5
reaction energy 1 ± 1 kcal/mol

C[C@H:1]1[CH2:2][C:3](=N)[C@H:4]1Cl>>C[CH:1]=[CH2:2].N=[C:3]=[CH:4]Cl
broken C1–C4, C2–C3
reaction energy 37 ± 1 kcal/mol

C[C@H]1C[C:1](=[NH:2])[C@H:3]1Cl>>CC(C[C:1]#[N:2])[CH2:3]Cl
broken C1–C3, N2–H4; formed C3–H4
reaction energy -22 ± 1 kcal/mol

C[C@H]1CC(=[NH:1])[C@H:2]1Cl>>CC1CC([NH2:1])=[C:2]1Cl
broken C2–H3; formed N1–H3
reaction energy 2 ± 1 kcal/mol

C[C@@H]1[C@H](Cl)[C:2](=[NH:3])[CH2:1]1>>CC(C(Cl)[C:2]#[N:3])[CH3:1]
broken C1–C2, N3–H4; formed C1–H4
reaction energy -17 ± 1 kcal/mol

C#C[C@@H](C(C)=O)[C@:1]1([OH:2])C[S:3]1>>C#CC(C(C)=O)[C:1](C[SH:3])=[O:2]
broken C1–S3, O2–H4; formed S3–H4
reaction energy -5 ± 1 kcal/mol

C#C[C@@H](C(C)=O)[C@@:1]1(O)S[CH2:2]1>>C#CC(C(C)=O)/[C:1](O)=[S+]/[CH2-:2]
broken C1–C2
reaction energy 41 ± 1 kcal/mol

C=CC(=[C:1]=C=O)[O:2][C:3]1(F)[CH2:4][S:5]1>>C=CC([C:1](=C=O)[CH2:4][C:3](F)=[S:5])=[O:2]
broken O2–C3, C4–S5; formed C1–C4
reaction energy -35 ± 1 kcal/mol

O=C=[C:2]=C(C=[CH2:1])OC1(F)CS1>>O=C=[C:2]1C(OC2(F)CS2)=C[CH2:1]1
formed C1–C2
reaction energy 6 ± 1 kcal/mol

C=CC(=[C:1]=C=O)[O:2][C:3]1(F)S[CH2:4]1>>C=CC([CH:1]=C=O)=[O:2].F[C:3]1=[CH:4]S1
broken O2–C3, C4–H5; formed C1–H5
reaction energy 38 ± 1 kcal/mol

C=CC(=C=C=O)O[C:1]1(F)[CH2:2][S:3]1>>C=CC(=C=C=O)O/[C:1](F)=[CH:2]\[SH:3]
broken C1–S3, C2–H4; formed S3–H4
reaction energy 3 ± 1 kcal/mol

FC1(OC(=C=C=[O:2])C=[CH2:1])CS1>>FC1(OC2=C[CH2:1][O:2]C#C2)CS1
formed C1–O2
reaction energy 64 ± 1 kcal/mol

O=N[C:1]1=C=C(CS)[O:2]1>>O=N[C:1]#CC(CS)=[O:2]
broken C1–O2
reaction energy -61 ± 2 kcal/mol

O=NC1=C=[C:1](CS)[O:2]1>>O=NC(C#[C:1]CS)=[O:2]
broken C1–O2
reaction energy -68 ± 2 kcal/mol

CO[CH2:3][O:4][NH:5]N.O=C[C@H]1[C@@H]2[C@H:1]1[PH:2]2>>CO[CH:3]=[O:4].N[NH:5][PH:2][C@@H]1[C@H](C=O)[CH2:1]1
broken C1–P2, P2–H6, C3–H7, O4–N5; formed C1–H6, P2–N5, P2–H7
reaction energy -72 ± 1 kcal/mol